[1,5] hydrogen shift, calculated (gas phase, electronic energies; closed-shell steps only; from a machine-learned potential)

barrier, reaction energy in kcal/mol
- C=C(C)C(=C/S)/C(C)=C\CN → C=C(C)/C(C=S)=C(\C)CCN: 25.9 ± 0.8, 1.7 ± 0.8
- CC(=O)NC(=O)CC#N → C/C(O)=[NH+]/C([O-])=C\C#N: 32.2 ± 0.6, 30.6 ± 0.6
- C=CC(C(N)=O)=C(C)C → C=C(C)/C(=C\C)C(N)=O: 38.9 ± 0.6, -1.8 ± 0.6
- CC(N=C=O)=C(O)O → C/C(=N/C=O)C(=O)O: 46.8 ± 0.6, -3.2 ± 0.6
- O=NC(=O)/N=C1\CS1 → O=N/C(O)=N/C1=CS1: 47.2 ± 2.1, 27.6 ± 0.6
- CC(=O)/[NH+]=C/CC(F)F → C/C(O)=[NH+]/C=C\C(F)F: 49.5 ± 0.7, 1.6 ± 0.6
- C#C/C(=C\CC(C)C)NCC → C=C=C(/C=C\C(C)C)NCC: 49.6 ± 0.8, 3.4 ± 0.8
- ClC1=NCCN=C1 → ClC1=CN=CCN1: 50.4 ± 0.5, 3.4 ± 0.5
- CN(C)C/C=C\S(C)(=O)=O → CN(C)/C=C/C=S(C)(=O)O: 50.4 ± 0.7, 36.7 ± 0.7
- CC#C/C=C\C → C=CC=C=CC: 51.1 ± 0.3, 3.4 ± 0.2
- C=C/C(O)=C(/C)S → C/C=C(\O)C(C)=S: 51.5 ± 0.5, -10.8 ± 0.5
- CP(C)(=O)/C=C/CC=O → CP(C)(O)=C/C=C/C=O: 56.2 ± 0.6, 19.8 ± 0.6
- CS(=O)/C=C/COC(F)(F)F → C[S+](O)/C=C/[CH-]OC(F)(F)F: 61.8 ± 0.8, 20.4 ± 0.8
- OC1=C(Cl)C(=S)OCC1O → O=C1C(Cl)=C(S)OCC1O: 62.1 ± 0.7, -2.1 ± 0.7
- CC#C/C(C)=C(\C)S → CC=C=C(C)C(C)=S: 62.5 ± 0.6, -2.2 ± 0.6
- CC(=O)C1=C(BN)C1 → C/C(O)=C1C=C/1BN: 66.2 ± 0.6, 20.3 ± 0.6
- CCC#C/C(N)=C\CC → CC=C=[C-]/C([NH3+])=C\CC: 66.3 ± 0.6, 60.8 ± 0.7
- COC/C=C/P(=O)(O)O → CO/C=C/C=P(O)(O)O: 68.7 ± 0.6, 36.6 ± 0.6
- OC1=C(Cl)C(=S)OCC1O → OC1=C(O)C(Cl)=C(S)OC1: 69.7 ± 0.7, 11.8 ± 0.7
- [N-]=[N+]=NC(=O)/C=C/CF → [N-]=[N+]=N/C(O)=C/C=C/F: 73.5 ± 0.7, 17.2 ± 0.6
- C/C=C/C(=O)OO → C=C/C=C(\O)OO: 78.6 ± 0.3, 28.2 ± 0.3
- C=C(CN)/C(O)=C/C=O → C/C(CN)=C(/O)C=C=O: 79.8 ± 0.7, 6.7 ± 0.6
- CC#C/C=C/COC → CC=C=C/C=C/OC: 81.1 ± 0.3, -3.6 ± 0.3
- C#C/C=C/CC1CO1 → C=C=C/C=C\C1CO1: 82.1 ± 0.3, -0.9 ± 0.3
- C=CCc1ccco1 → C=C/C=C1/C=CCO1: 85.4 ± 0.4, 8.4 ± 0.3